Lowest calculated barriers found (electronic energies, gas phase; products apart; ±0.02 eV)

{
 "reactant": "CC1(S)OC(=O)O1",
 "reactions_ev": [
  {
   "product": "CC(=O)S.O=C=O",
   "barrier": 1.03,
   "reaction_energy": -1.0,
   "type": "retro-[2+2] cycloaddition"
  },
  {
   "product": "CC(=S)OC(=O)O",
   "barrier": 2.05,
   "reaction_energy": -0.2
  }
 ]
}